Easiest reactions found, calculated (gas phase, no zero-point energy; products apart; closed-shell steps only)

{
  "reactant": "CB(C)N=C=N",
  "reactions_kj_mol": [
    {
      "product": "CB(C)NC#N",
      "barrier": 161,
      "reaction_energy": -35,
      "error": 2,
      "type": "[1,3] shift of a group"
    },
    {
      "product": "CB=NC(C)=N",
      "barrier": 262,
      "reaction_energy": 23,
      "error": 2,
      "type": "[1,3] shift of a group"
    },
    {
      "product": "C.CB=NC#N",
      "barrier": 283,
      "reaction_energy": 67,
      "error": 2,
      "type": "loss of methane"
    }
  ]
}
{
  "reactant": "CC(=O)S/C=C/N",
  "reactions_kj_mol": [
    {
      "product": "CC(=O)SCC=N",
      "barrier": 245,
      "reaction_energy": -5,
      "error": 2
    },
    {
      "product": "C=C=O.NCC=S",
      "barrier": 289,
      "reaction_energy": 163,
      "error": 2,
      "type": "loss of ketene"
    },
    {
      "product": "C=C(O)S/C=C/N",
      "barrier": 294,
      "reaction_energy": 78,
      "error": 2,
      "type": "[1,3] hydrogen shift"
    },
    {
      "product": "C#CN.CC(O)=S",
      "barrier": 295,
      "reaction_energy": 186,
      "error": 2
    }
  ]
}
{
  "reactant": "FC1=C2CP1SN=C1[C@H]3C[C@]123",
  "reactions_kj_mol": [
    {
      "product": "N#C[C@H]1C/C1=C1\\CP2S[C@@]12F",
      "barrier": 105,
      "reaction_energy": -204,
      "error": 4
    }
  ]
}